Substituent effects on [R]C(C=C)OC(C)=O ([1,3] hydrogen shift), computed (gas phase, electronic energies; closed-shell steps only; lowest routes found)

R = methyl: C=CC(C)OC(C)=O → C=CC(C)OC(=C)O

| R | barrier (kJ/mol) | reaction energy (kJ/mol) |
|---|---|---|
| tert-butyl | 307 ± 2 | 115 ± 2 |
| methoxycarbonyl | 319 ± 2 | 113 ± 2 |
| chloro | 317 ± 2 | 109 ± 2 |
| formyl | 317 ± 2 | 116 ± 2 |
| trimethylsilyl | 308 ± 3 | 116 ± 3 |
| ethyl | 309 ± 2 | 111 ± 2 |
| methoxymethyl | 310 ± 2 | 123 ± 2 |
| methyl | 308 ± 1 | 113 ± 1 |
| trifluoromethyl | 317 ± 3 | 118 ± 3 |
| aminomethyl | 308 ± 3 | 111 ± 3 |
| 2-hydroxyethyl | 306 ± 2 | 112 ± 2 |
| 2-oxopropyl | 309 ± 2 | 103 ± 2 |
| methylsulfonyl | 281 ± 3 | 99 ± 3 |
| fluoromethyl | 310 ± 3 | 115 ± 3 |
| trifluoromethoxy | 315 ± 4 | 113 ± 4 |
| dimethylphosphino | 313 ± 3 | 114 ± 3 |
| acetyl | 317 ± 2 | 118 ± 2 |
| oxiranyl | 311 ± 2 | 115 ± 2 |
| acetoxy | 325 ± 2 | 107 ± 2 |
| bromo | 317 ± 2 | 111 ± 2 |
| hydroxy | 322 ± 1 | 118 ± 1 |
| cyano | 323 ± 3 | 111 ± 3 |
| H | 309 ± 1 | 109 ± 1 |
| cyanomethyl | 321 ± 3 | 115 ± 3 |